Isomers by computed energy, kcal/mol (gas phase, electronic energies; best shapes found; machine-learned potential, ±0.7 kcal/mol)

isomer,energy
CC=C=C(C=O)C(=O)C=N,0.0
C#C/C(C=O)=C(/C=N)OC,21.8
COC1=CNC=C=C1C=O,22.6
C#CC(=C=O)/C(=C\N)OC,26.6